Easiest reactions found, calculated (gas phase, no zero-point energy; ±0.6 kcal/mol)

C/C=N\C(C)=C/CC

| product | barrier (kcal/mol) | reaction energy (kcal/mol) | kind |
|---|---|---|---|
| C=C/N=C(/C)CCC | 43.9 | 0.3 | [1,5] hydrogen shift |